Calculated reactions (gas phase, electronic energies; closed-shell steps only; from a machine-learned potential)

# CC(C)SC(C)(N)ON
→ CC(=N)SC(C)C.[NH3+][O-]: Ea = 1.48 ± 0.03 eV
→ CC(=N)ON.CC(C)S: Ea = 1.63 ± 0.03 eV
→ CC(=N)SC(C)C.NO: Ea = 2.25 ± 0.03 eV
→ C=C(ON)SC(C)C.N: Ea = 3.32 ± 0.03 eV

# N/C=C(/N)C(O)O
→ N/C=C(/N)C=O.O: Ea = 1.82 ± 0.02 eV
→ N=CC(N)C(O)O: Ea = 2.33 ± 0.02 eV

# C=NC#CO/N=C(\Cl)NC
→ C=NC#CON/C(Cl)=N/C: Ea = 2.14 ± 0.03 eV
→ C=NC#CON=C=NC.Cl: Ea = 2.17 ± 0.03 eV
→ CN/C(Cl)=N/OC12[C]N1C2: Ea = 2.51 ± 0.03 eV

# C[C@H]1C(=O)[C@](O)(F)SO[C@H]1C
→ C[C@H]1C(=O)C(=O)SO[C@H]1C.F: Ea = 1.73 ± 0.03 eV
→ C[C@@H](C(=O)C(=O)F)[C@H](C)OS: Ea = 2.58 ± 0.03 eV

# CC(=O)CCC(=O)CO
→ CC1(O)CC=C(CO)O1: Ea = 1.95 ± 0.02 eV
→ CC1=CCC(O)(CO)O1: Ea = 2.07 ± 0.02 eV
→ C=C1CCC(O)(CO)O1: Ea = 2.09 ± 0.02 eV
→ CC(=O)CCC1(O)CO1: Ea = 2.52 ± 0.02 eV
→ C=C(O)CCC(=O)CO: Ea = 3.08 ± 0.02 eV
→ CC(=O)CC/C(O)=C\O: Ea = 3.32 ± 0.02 eV
→ C=O.CCC(C)=O.[C-]#[O+]: Ea = 3.40 ± 0.02 eV
→ C=O.CC(=O)CCC=O: Ea = 4.73 ± 0.02 eV

# CC/C(=C\F)CCCO
→ CCC1(CF)CCCO1: Ea = 2.56 ± 0.03 eV
→ C=C(CC)CF.C=CO: Ea = 2.70 ± 0.03 eV
→ CC[C@H]1CCCO[C@@H]1F: Ea = 2.97 ± 0.03 eV
→ C=CC/C(=C/F)CC.O: Ea = 3.17 ± 0.03 eV
→ C=O.CCC(=CF)CC: Ea = 4.09 ± 0.03 eV
→ CC[C@]1(O)CCC[C@H]1F: Ea = 4.12 ± 0.03 eV